Loss of methanethiol, calculated (gas phase, electronic energies; products apart; closed-shell steps only; machine-learned potential, ±3 kJ/mol)

barrier, reaction energy in kJ/mol
- CSC(O)(S)C(C)(C)[SiH3] → CC(C)([SiH3])C(O)=S.CS: 132, +13
- CSC(N)/C(O)=C/CF → CS.[NH2+]=C/C([O-])=C/CF: 164, +135
- CSC(O)(S)C(C)(C)[SiH3] → CC(C)([SiH3])C(=O)S.CS: 169, +5
- CS/C(N)=N\CN → CS.N=C=NCN: 228, +90
- CCC#CC(C)(F)SC → CC=C=C=C(C)F.CS: 280, +129
- C=CC(C)(N)CS → C=CC(C)=N.CS: 401, +67